Calculated reactions (gas phase, no zero-point energy; products apart; closed-shell steps only; ±0.6 kcal/mol)

reactant: CNC[C:1](OCBr)([NH2:2])[Cl:3]
product: CNC[C:1](OCBr)=[NH:2].[ClH:3]
bonds: broken C1–Cl3, N2–H4; formed Cl3–H4
reaction energy: +10.2 kcal/mol
barrier: 14.8 kcal/mol

reactant: CNC[C:1](N)([Cl:2])[O:3][CH2:4]Br
product: Br[CH2:4][Cl:2].CNC[C:1](N)=[O:3]
bonds: broken C1–Cl2, O3–C4; formed Cl2–C4
reaction energy: -3.8 kcal/mol
barrier: 44.8 kcal/mol

reactant: CN[CH2:1][C:2](N)(OCBr)[Cl:3]
product: CN[C@@H:1]([C@@H:2](N)OCBr)[Cl:3]
bonds: broken C1–H4, C2–Cl3; formed C1–Cl3, C2–H4
reaction energy: +0.7 kcal/mol
barrier: 57.5 kcal/mol

---

reactant: O=C=C1N[SiH2]C[CH2:1]C1=[O:2]
product: O=C=C1N[SiH2]C[CH:1]=C1[OH:2]
bonds: broken C1–H3; formed O2–H3
reaction energy: +13.5 kcal/mol
barrier: 66.0 kcal/mol

reactant: O=C1CC[SiH2][NH:3][C:2]1=[C:1]=O
product: O=C1CC[SiH2][N:3]2[C:1](=O)[CH:2]12
bonds: broken N3–H4; formed C1–N3, C2–H4
reaction energy: +8.5 kcal/mol
barrier: 68.4 kcal/mol

reactant: O=[C:1]=C1N[SiH2][CH2:2][CH2:3][C:4]1=O
product: O=[CH:1]C(N[SiH2][CH:2]=[CH2:3])=[C:4]=O
bonds: broken C2–H5, C3–C4; formed C1–H5
reaction energy: +23.3 kcal/mol
barrier: 80.2 kcal/mol

reactant: O=C=C1N[SiH2][CH2:1]C[C:2]1=[O:3]
product: O=C=C1N[SiH2][C@H:1]2C[C@@:2]12[OH:3]
bonds: broken C1–H4; formed C1–C2, O3–H4
reaction energy: +29.0 kcal/mol
barrier: 91.8 kcal/mol

---

reactant: CC(=S)[C:1](S)([OH:2])[Cl:3]
product: CC(=S)[C:1](S)=[O:2].[ClH:3]
bonds: broken C1–Cl3, O2–H4; formed Cl3–H4
reaction energy: -0.4 kcal/mol
barrier: 24.0 kcal/mol

reactant: C[C:1](C(O)(Cl)[SH:3])=[S:2]
product: C[C@:1]1([SH:2])[C@@](O)(Cl)[S:3]1
bonds: broken S3–H4; formed C1–S3, S2–H4
reaction energy: +3.6 kcal/mol
barrier: 30.4 kcal/mol

reactant: CC(=S)[C:1](O)([SH:2])[Cl:3]
product: CC(=S)[C:1](O)=[S:2].[ClH:3]
bonds: broken C1–Cl3, S2–H4; formed Cl3–H4
reaction energy: +1.2 kcal/mol
barrier: 31.1 kcal/mol

reactant: CC(=S)[C:1](Cl)([OH:2])[SH:3]
product: CC(=S)[C:1](Cl)=[S:3].[OH2:2]
bonds: broken C1–O2, S3–H4; formed O2–H4
reaction energy: +12.6 kcal/mol
barrier: 36.7 kcal/mol

reactant: CC(=S)[C:1](Cl)([OH:2])[SH:3]
product: CC(=S)[C:1](Cl)=[O:2].[SH2:3]
bonds: broken C1–S3, O2–H4; formed S3–H4
reaction energy: +7.0 kcal/mol
barrier: 45.7 kcal/mol